Calculated barriers (electronic energies, gas phase; closed-shell steps only; ±2 kJ/mol)

Reactions of CC(F)C(F)=C=CF
  C=CC(F)=C=CF.F   barrier 257 kJ/mol
  C/C=C(F)/C(F)=C/F   barrier 274 kJ/mol
  C#C/C(F)=C(\C)F.F   barrier 285 kJ/mol
  CC1/C(=C\F)C1(F)F   barrier 293 kJ/mol
  C/C=C(\F)C#CF.F   barrier 296 kJ/mol
  C#C/C(F)=C(/C)F.F   barrier 301 kJ/mol
  C/C=C(/F)C#CF.F   barrier 307 kJ/mol
  CC(F)=C=C=CF.F   barrier 323 kJ/mol

---

Reactions of C/C=C1/[C@@H]2CO[C@@]1(Cl)ON2
  CC=C=C(N)COC(=O)Cl   barrier 288 kJ/mol